Isomers by computed energy, kJ/mol (gas phase, electronic energies; best shapes found; ±3 kJ/mol)

| isomer | energy |
|---|---|
| CP(C)N=C=CC(=O)C1CC1 | 0 |
| CP(C)c1cc(C2CC2)on1 | 52 |
| C=C/C=C1\CC(P(C)C)=NO1 | 88 |

---

| isomer | energy |
|---|---|
| CC[C@]12CCOC[C@@]1(C)[SiH2]S2 | 0 |
| C=C1COCCC1(CC)S[SiH3] | 55 |
| C=C(C=O)C(CC)(CC)S[SiH3] | 58 |
| C=C(C)C(CC)(CC=O)S[SiH3] | 62 |

---

| isomer | energy |
|---|---|
| CCN/C(C#N)=C(/C)O | 0 |
| CCNC(C#N)C(C)=O | 10 |
| C=C(O)C(C#N)NCC | 45 |

---

| isomer | energy |
|---|---|
| O=C(S)CC=C=PBr | 0 |
| C#CP(Br)C(=S)OC | 94 |
| C#CP(Br)C(=S)CO | 94 |
| C=C(S)OC=C=PBr | 111 |
| C=C(Br)P1SC12CO2 | 128 |
| C#CP1OCC1(S)Br | 139 |
| C#CP(Br)C1(S)CO1 | 155 |